Addition: 6 computed examples (gas phase, electronic energies; relative to separate molecules; closed-shell steps only; ±0.6 kcal/mol)

(barrier; kcal/mol)
C=P.CC(=O)CC=O>>CC(=O)/C=C/OCP  31
CCc1ccco1.O=CO>>CCC1=CCC(OC=O)O1  36
CS.[SiH3]c1ccco1>>CS[C@@H]1C=C[C@@H]([SiH3])O1  40
CC(C)c1ccco1.S>>CC(C)[C@@H]1OC=C[C@H]1S  46
C1=CCC=C1.O=CCCO>>OCCCOC1C=CC=C1  52
NO.Nc1ccc(C=O)cc1>>NC1=C[C@@H](NO)[C@H](C=O)C=C1  57